Calculated reactions, lowest barriers found (gas phase, electronic energies; products apart)

# C=CCOC/C=C/CC

| product | barrier (kcal/mol) | reaction energy (kcal/mol) |
|---|---|---|
| C=CC=O.C=CCCC | 44.0 ± 0.4 | +1.2 ± 0.4 |
| C=CC.CC/C=C/C=O | 44.1 ± 0.4 | -2.7 ± 0.4 |
| CCC1CC=COCC1 | 47.4 ± 0.4 | -22.4 ± 0.4 |

# C=CC(OC/C=C\C(F)F)C(F)F

| product | barrier (kcal/mol) | reaction energy (kcal/mol) |
|---|---|---|
| C/C=C/C(F)F.O=C/C=C\C(F)F | 47.2 ± 0.9 | +1.8 ± 0.9 |
| C=CC(=O)C(F)F.C=CCC(F)F | 47.9 ± 0.9 | +0.7 ± 0.9 |
| C=C/C(=C\F)OC/C=C\C(F)F.F | 73.1 ± 0.9 | +17.3 ± 0.9 |
| C=CC(OCC=C=CF)C(F)F.F | 82.1 ± 0.9 | +34.7 ± 0.9 |

# C=CCOC/C=C\CF

| product | barrier (kcal/mol) | reaction energy (kcal/mol) |
|---|---|---|
| C=CC.O=C/C=C\CF | 44.4 ± 0.6 | -1.0 ± 0.6 |
| FCC1C=COCCC1 | 47.7 ± 0.6 | -25.3 ± 0.6 |

# C=CC(C#N)OC/C=C\Cl

| product | barrier (kcal/mol) | reaction energy (kcal/mol) |
|---|---|---|
| C/C=C/C#N.O=C/C=C\Cl | 43.4 ± 0.7 | -4.1 ± 0.7 |
| C=CC(=O)C#N.C=CCCl | 46.2 ± 0.7 | +1.9 ± 0.7 |
| N#C[C@H]1CC[C@H](Cl)C=CO1 | 52.1 ± 0.7 | -23.8 ± 0.7 |